[1,3] hydrogen shift: 10 computed examples (gas phase, electronic energies; closed-shell steps only; machine-learned potential)

barrier in kcal/mol
C[C@@H]([SiH3])[C@@](S)(Cl)NS | C[C@@H]([SiH3])[C@@]([S-])(Cl)[NH2+]S | 34.4 ± 0.6
CC(N)=C=C(C)PC=N | C/C(N)=C/C(C)=P/C=N | 40.5 ± 0.7
CSSCC(N)=O | CSS/C=C(\N)O | 58.4 ± 0.5
CO/C(C)=C(/O)CO | COC(C)C(=O)CO | 64.5 ± 0.3
CCCSSCS(C)(=O)=O | C=S(=O)(O)CSSCCC | 64.6 ± 0.7
C=C(O)C(=O)/C(=N\C)NC | C/N=C(/NC)C(=O)C(C)=O | 69.1 ± 0.7
CCC1(C(C)=O)CN1N | C=C(O)C1(CC)CN1N | 69.2 ± 0.6
C=CCSSCC(F)(F)F | C/C=C/SSCC(F)(F)F | 80.1 ± 0.7
C/C(=C(/N)CO)C(C)(O)CF | C/C(=C(/[NH3+])[CH-]O)C(C)(O)CF | 85.3 ± 0.8
C[C@@H](N)[C@H](N)C(=N)S | CC(N)/C(N)=C(\N)S | 89.0 ± 0.6